Easiest reactions found, calculated (gas phase, no zero-point energy; relative to separate molecules; machine-learned potential, ±0.7 kcal/mol)

Reactions of C=CC(=O)CCCO.C=P
- OCCCC1=CCCPO1: ΔE = -44.8 kcal/mol, Ea = 12.2 kcal/mol  ([4+2] cycloaddition)
- C=CC(=O)CCCOPC: ΔE = -36.0 kcal/mol, Ea = 25.7 kcal/mol  (addition)
- C=PC(C)C(=O)CCCO: ΔE = -28.3 kcal/mol, Ea = 31.1 kcal/mol  (addition)
- C=PO/C(=C\C)CCCO: ΔE = -27.3 kcal/mol, Ea = 34.2 kcal/mol  (addition)

Reactions of C=P.CC(=O)/C=C/C(C)(C)C
- C=POC(C)/C=C/C(C)(C)C: ΔE = -22.5 kcal/mol, Ea = 38.3 kcal/mol  (addition)